Computed reactions, easiest found (electronic energies, gas phase; relative to separate molecules; products apart, ions in contact)

**O=CNC(=S)Nc1ccc(F)cc1**

| product | barrier (kcal/mol) | reaction energy (kcal/mol) | kind |
|---|---|---|---|
| O/C=[NH+]\C([S-])=N/c1ccc(F)cc1 | 46.9 ± 0.9 | 44.1 ± 0.9 | [1,5] hydrogen shift |
| [O-]/C=N/C(=S)[NH2+]c1ccc(F)cc1 | 57.8 ± 0.9 | 36.3 ± 0.9 | [1,3] hydrogen shift |
| O=C/N=C1/N[C@H]2C=CC(F)=C[C@@H]2S1 | 101.3 ± 2.3 | 39.5 ± 0.9 |  |

---

**NC(=O)NC(=S)NCl**

| product | barrier (kcal/mol) | reaction energy (kcal/mol) | kind |
|---|---|---|---|
| NC(=O)N/C(S)=N\Cl | 26.3 ± 0.6 | -1.3 ± 0.6 | [1,3] hydrogen shift |
| N/C(O)=N\C(=S)NCl | 29.9 ± 0.6 | 1.6 ± 0.6 | [1,3] hydrogen shift |
| N/C(O)=[NH+]/C([S-])=N\Cl | 30.2 ± 0.6 | 26.7 ± 0.6 | [1,5] hydrogen shift |
| NC(=O)/N=C(/S)NCl | 37.3 ± 0.6 | 12.7 ± 0.6 | [1,3] hydrogen shift |
| Cl.N=c1nc(N)os1 | 38.9 ± 2.1 | 3.6 ± 0.6 | loss of hydrogen chloride |
| N=C(S)NCl.N=C=O | 48.6 ± 0.6 | 26.0 ± 0.6 | loss of isocyanic acid |
| N=C(O)NC(=S)NCl | 49.3 ± 0.6 | 8.7 ± 0.6 | [1,3] hydrogen shift |

---

**C1=C(C2=CN2)C1.OC(=C=S)CF**

| product | barrier (kcal/mol) | reaction energy (kcal/mol) | kind |
|---|---|---|---|
| O/C(CF)=C(\[S-])C1C/C1=C1C=[NH+]\1 | 4.6 ± 0.9 | -36.1 ± 2.2 | addition |
| FCC(=C=S)OC1(C2=CC2)[CH-][NH2+]1 | 12.3 ± 0.8 | -6.0 ± 0.8 | addition |

---

**CCC1=CN1C.O=Cc1nonc1Cl**

| product | barrier (kcal/mol) | reaction energy (kcal/mol) | kind |
|---|---|---|---|
| CC[C@]12OC=C3C(Cl)=NON3[C@H]1N2C | 9.3 ± 1.0 | -41.8 ± 1.0 | [4+2] cycloaddition |

---

**CCCC1=CS1.NOC1=C2CC21**

| product | barrier (kcal/mol) | reaction energy (kcal/mol) | kind |
|---|---|---|---|
| CCC/C(C=S)=C1/CC=C1ON | 8.2 ± 0.8 | -109.7 ± 0.9 |  |

---

**CC[C@H](Br)[C@@](N)(O)Br**

| product | barrier (kcal/mol) | reaction energy (kcal/mol) | kind |
|---|---|---|---|
| Br.CCC(Br)C(N)=O | 7.2 ± 0.6 | -4.1 ± 0.6 | loss of hydrogen bromide |
| CCC(Br)C(=[NH2+])O.[Br-] | 11.9 ± 0.6 | -2.0 ± 0.6 | dissociation |
| CCC(Br)C(=O)Br.N | 38.6 ± 0.6 | 7.1 ± 0.6 | loss of ammonia |
| Br.C/C=C/C(N)(O)Br | 48.0 ± 0.6 | 19.4 ± 0.6 | loss of hydrogen bromide |
| CCC(Br)C(=N)Br.O | 62.4 ± 0.6 | 13.1 ± 0.6 | loss of water |